Isomers, calculated energies in kcal/mol (electronic energies, gas phase; best shapes found; from a machine-learned potential)

| isomer | energy |
|---|---|
| C=C(Cl)[S+]1[BH-]=CC(CO)C1 | 0.0 |
| C=C(Cl)[S+]1[BH2-]C2OCC2C1 | 8.5 ± 0.7 |
| C=CCOC1[BH2-][S+]1C(=C)Cl | 12.8 ± 0.7 |

| isomer | energy |
|---|---|
| CC1CC=NC(=N)S1 | 0.0 |
| C/C=C/C=N\C(N)=S | 2.5 ± 0.6 |
| CC(CC=N)SC#N | 5.2 ± 0.6 |
| CC(=S)CCN=C=N | 14.4 ± 0.6 |
| CC(S)/C=C\N=C=N | 16.7 ± 0.6 |

| isomer | energy |
|---|---|
| C#C/C=C(/O)C=C | 0.0 |
| OC1=CCC=C=C1 | 14.6 ± 0.3 |
| OC1=CC#CCC1 | 25.3 ± 0.3 |

| isomer | energy |
|---|---|
| CC#CC1(CC)CC(=N)O1 | 0.0 |
| CC#CC(C)(CC)OC#N | 2.6 ± 0.7 |
| C=C=C=C(CC)OC(C)=N | 13.0 ± 0.7 |
| C=C1NC(C)=C=C(CC)O1 | 19.6 ± 0.7 |

| isomer | energy |
|---|---|
| N#CCON=O | 0.0 |
| N#CC[N+](=O)[O-] | 0.9 ± 0.4 |
| N#C/C=[N+](\[O-])O | 8.9 ± 0.4 |
| O=[N+]([O-])C1C=N1 | 35.1 ± 0.4 |
| C=C=NON=O | 53.4 ± 0.4 |

| isomer | energy |
|---|---|
| CC1N=CCC=N[SiH2]1 | 0.0 |
| CC1=NC2CCN2[SiH2]1 | 4.5 ± 0.6 |
| C=C1NC2CCN2[SiH2]1 | 13.1 ± 0.6 |

| isomer | energy |
|---|---|
| CC(/C=C\C=O)C(=O)Cl | 0.0 |
| CC(C=O)/C=C\C(=O)Cl | 2.4 ± 0.6 |
| C/C=C/C=C/OC(=O)Cl | 3.7 ± 0.6 |
| C[C@@H]1C=C[C@H]1OC(=O)Cl | 12.9 ± 0.6 |
| O=C(Cl)O[C@@H]1C[C@H]2C[C@H]21 | 18.6 ± 0.6 |
| CC1=C[C@@H]2[C@H]1O[C@@]2(O)Cl | 33.8 ± 0.6 |

| isomer | energy |
|---|---|
| CC(C)=CCN(C)C=O | 0.0 |
| C=CC(C)(C)N(C)C=O | 4.1 ± 0.6 |
| C/N=C/OCC=C(C)C | 17.7 ± 0.6 |

| isomer | energy |
|---|---|
| C=NC#CC(C)=O | 0.0 |
| C=NC#CC(=C)O | 10.1 ± 0.5 |
| CN=C=C1CC1=O | 17.2 ± 0.5 |
| CC(O)=C=C1C=N1 | 32.8 ± 0.5 |
| CC1=C=C=NCO1 | 37.2 ± 0.5 |
| C=[N+]=C=CC(=C)[O-] | 39.4 ± 2.1 |

| isomer | energy |
|---|---|
| CCCC(=O)O[O-] | 0.0 |
| CC/C=C(\[O-])OO | 1.0 ± 0.3 |
| CCCC1([O-])OO1 | 2.9 ± 0.3 |
| CC/C=C(/O)O[O-] | 32.6 ± 0.3 |